Addition, calculated reaction energy and barrier (gas phase, electronic energies; relative to separate molecules; closed-shell steps only)

reaction energy, barrier in eV
BO.O=CC(=O)O | OBOC=C(O)O | -1.51 ± 0.02 | 1.93 ± 0.09
O=Cc1ccncc1.c1ccoc1 | O=C(c1ccncc1)C1C=CCO1 | -0.25 ± 0.04 | 2.17 ± 0.04
[N-]=[N+]=N.c1ccoc1 | [N-]=[N+]=NC1CC=CO1 | -0.18 ± 0.02 | 1.40 ± 0.02
C=P.CP(C)c1ccco1 | C=P[C@@H]1C=CO[C@H]1P(C)C | -0.28 ± 0.03 | 1.90 ± 0.09
C=P.CCC=O | C/C=C\OCP | -0.19 ± 0.02 | 1.48 ± 0.02
C#N.C[Si](C)(C)c1ccco1 | C[Si](C)(C)[C@@H]1C=C[C@@H](C#N)O1 | 0.00 ± 0.03 | 1.92 ± 0.03
C=C(C)c1ccco1.NO | C/C(CNO)=C1\CC=CO1 | -0.03 ± 0.03 | 3.06 ± 0.03
CC(=O)O.O=Cc1ccco1 | CC(=O)OC1(C=O)CC=CO1 | 0.18 ± 0.02 | 1.79 ± 0.02
CS.O=C[N+](=O)[O-] | CSON(O)C=O | 0.05 ± 0.02 | 1.34 ± 0.09
C#N.COc1ccc(C=O)cc1 | COC1=CC(C#N)/C(=C\O)C=C1 | 0.49 ± 0.04 | 1.84 ± 0.04
BO.Clc1ccco1 | OBC1(Cl)C=CCO1 | -0.94 ± 0.02 | 1.46 ± 0.02
C=[N+](C)[O-].O=CCF | CN(O)CO/C=C\F | -0.15 ± 0.02 | 1.15 ± 0.02
c1ccoc1.c1coc(-c2ccco2)c1 | C1=COC(c2coc(-c3ccco3)c2)C1 | -0.31 ± 0.03 | 4.32 ± 0.03
C=C/C=C/OC.C=O | C=C/C(=C/OC)CO | -0.77 ± 0.01 | 3.27 ± 0.02
C=CC(=C)OC.O=C[SiH3] | CO/C(C)=C/C[SiH2]C=O | -1.37 ± 0.03 | 1.40 ± 0.03
C#CCC=O.Cl | C#CCC(O)Cl | -0.55 ± 0.02 | 1.07 ± 0.02
Nc1ccccc1.O=CCF | N[C@@H]1C=CC=C[C@H]1O/C=C/F | 1.48 ± 0.03 | 2.78 ± 0.03
CCO.O=CCF | CCOC(O)CF | -0.70 ± 0.02 | 1.22 ± 0.02
C=CC(=C)OC.O=CCF | C=C(OC)C(C)O/C=C/F | -0.14 ± 0.03 | 1.68 ± 0.03
C=[N+](C)[O-].O=Cc1cccs1 | CN(O)Cc1csc(C=O)c1 | -0.95 ± 0.03 | 1.51 ± 0.03
C=CCc1ccco1.Nc1ccccc1 | C[C@@H](Cc1ccco1)[C@@H]1C=CC=CC1=N | -0.02 ± 0.05 | 1.87 ± 0.05
BC.C#CCc1ccco1 | BCC1(CC#C)C=CCO1 | -0.17 ± 0.03 | 1.92 ± 0.03
COC=O.NO | COC(O)ON | -0.11 ± 0.02 | 1.71 ± 0.02
P.c1coc(-c2cccs2)c1 | PC1C=CS/C1=C1/CC=CO1 | 0.50 ± 0.03 | 1.94 ± 0.09
C=P(C)(C)C.COC=O | COC(=O)P(C)(C)(C)C | -0.15 ± 0.03 | 0.81 ± 0.03